Addition, calculated barrier (gas phase, no zero-point energy; relative to separate molecules; closed-shell steps only; ±0.7 kcal/mol)

(barrier; kcal/mol)
- C=P.CC(=O)CCS → CPO/C(C)=C/CS: 26
- C1=CCC=C1.NC(=O)CS → NC(=O)CSC1C=CCC1: 28
- C=P.CC(C)CS → CPSCC(C)C: 31
- CC(=O)CCS.NO → CC(O)(CCS)NO: 35
- C=C/C=C/OC.O=CCS → C/C=C/C(OC)SCC=O: 36
- CS(=O)CS.c1ccncc1 → CS(=O)CSC1C=CN=CC1: 46
- CN=[N+]=[N-].FB(F)F → C=[N+]=NN[B-](F)(F)F: 57
- S.[N-]=[N+]=NCc1ccc(C(F)(F)F)cc1 → [N-]=[N+]=NCC1=CC=C(C(F)(F)F)CC1S: 59
- C=CC=C.SCOc1ccccc1 → C=C=CC[C@@H]1C=CC=C[C@H]1OCS: 67
- C1=CCC=C1.COCCS → COC(CS)C1CC=CC1: 87